Lowest calculated barriers found (gas phase, electronic energies; products apart, ions in contact; closed-shell steps only; ±3 kJ/mol)

{"reactant": "CN[C@H](N)[C@@H]1N=C(F)ON1", "reactions_kj_mol": [{"product": "CNC=[NH2+].N=C/N=C(\\[O-])F", "barrier": 153, "reaction_energy": -176}, {"product": "CNC=N.FC1N=CNO1", "barrier": 266, "reaction_energy": 35}, {"product": "CN[C@@H]1N[C@@]2(F)N[C@@H]1NO2", "barrier": 280, "reaction_energy": 14}, {"product": "CN[C@H](N)[C@H]1[N-]OC(F)=[NH+]1", "barrier": 307, "reaction_energy": 159, "type": "hydrogen shift"}]}

* * *

{"reactant": "C=C(N)OC(=N)N(C)C(C)C", "reactions_kj_mol": [{"product": "C=C=N.CC(C)N(C)C(=N)O", "barrier": 258, "reaction_energy": 84}, {"product": "C=C(N)O/C(N)=N/C.C=CC", "barrier": 269, "reaction_energy": 81, "type": "loss of propene"}, {"product": "CC(=N)OC(=N)N(C)C(C)C", "barrier": 271, "reaction_energy": -35, "type": "[1,3] hydrogen shift"}, {"product": "C=C(N)OC(=N)NC.C=CC", "barrier": 351, "reaction_energy": 78, "type": "loss of propene"}]}